Loss of ketene, calculated reaction energy and barrier (gas phase, electronic energies; products apart; closed-shell steps only; machine-learned potential, ±0.6 kcal/mol)

(reaction energy, barrier; kcal/mol)
C=C(N=C=O)C(C)=O → C=C=O.C=CN=C=O: 33.4, 88.4
C=C(O)N/C=C/N(C)N → C=C=O.CN(N)CC=N: 14.3, 51.0
C=C(O)C(Cl)C#CC → C=C=O.CC=C=CCl: 17.8, 51.7
C#COC(S)(CC)C(N)=O → C/C=C(\S)C(N)=O.C=C=O: -20.6, 28.9
C=C(O)[C@@H]1CN[C@H]1CN → C=C=O.NCC1CCN1: 22.9, 98.8
C#COC(S)(CC)C(N)=O → C=C=O.CCC(=S)C(N)=O: -21.5, 21.2